Loss of ketene, calculated (electronic energies, gas phase; closed-shell steps only; ±0.6 kcal/mol)

barrier in kcal/mol
C[Si](C)(C)CC(=O)OP(=O)(O)O>>C=C=O.C[Si](C)(C)OP(=O)(O)O  37.1
COC(=S)NC(C)=O>>C=C=O.COC(=N)S  68.1
CC(=O)O/C=C/OCC=O>>C=C=O.O=CCO/C=C/O  72.5
CC(=O)O/C=C\OCC1CC1>>C=C=O.O/C=C\OCC1CC1  75.8
CC(=O)OCO/C=C/P(C)C>>C=C=O.CP(C)/C=C/OCO  75.9
C=C(O)C(=O)C(C)Br>>C=C=O.CC(Br)C=O  105.8